Easiest reactions found, calculated (gas phase, electronic energies; relative to separate molecules; products apart, ions in contact; machine-learned potential)

**N[C@]1(Cl)N[Si@](N)(O)CO1**

| product | barrier (kJ/mol) | reaction energy (kJ/mol) |
|---|---|---|
| N[Si]1(O)COC(=[NH2+])N1.[Cl-] | 13 ± 3 | -32 ± 3 |
| Cl.NC1=N[Si](N)(O)CO1 | 214 ± 3 | 4 ± 3 |
| Cl.N=C1N[Si](N)(O)CO1 | 249 ± 3 | 13 ± 3 |
| COC(N)(Cl)N[Si](N)=O | 275 ± 3 | 107 ± 3 |
| N/C(Cl)=N\[Si](N)(O)CO | 293 ± 3 | 5 ± 3 |

**C=C/N=C/OC.CC#C/C=C/O**

| product | barrier (kJ/mol) | reaction energy (kJ/mol) |
|---|---|---|
| C=C=C(/C=C/O)C(C)/N=C/OC | 161 ± 4 | -85 ± 4 |
| C=C=N[C@H](OC)[C@@H](O)CC#CC | 200 ± 4 | -24 ± 4 |
| C=C/N=C(/OC)C(O)C=C=CC | 230 ± 4 | -76 ± 4 |

**C=CC#C/C(=N\C)OC**

| product | barrier (kJ/mol) | reaction energy (kJ/mol) |
|---|---|---|
| C=CC=C=C(N=C)OC | 175 ± 3 | 42 ± 3 |
| C=CC=C=C=NC.C=O | 258 ± 3 | 118 ± 3 |
| CN=C=C=C=CCOC | 350 ± 3 | 110 ± 3 |

**OCN(O)S**

| product | barrier (kJ/mol) | reaction energy (kJ/mol) |
|---|---|---|
| C=[N+](O)[S-].O | 150 ± 1 | 51 ± 2 |
| O.OCN=S | 177 ± 1 | -32 ± 8 |
| O=NCO.S | 241 ± 2 | 61 ± 1 |
| [H][H].[O-]/[N+](S)=C/O | 251 ± 2 | 178 ± 2 |

**CNSB(C)O.N/C=C\OCBr**

| product | barrier (kJ/mol) | reaction energy (kJ/mol) |
|---|---|---|
| CNSB(C)OC(N)COCBr | 177 ± 4 | -15 ± 4 |
| CB(O)SN(C)C(N)COCBr | 205 ± 4 | -52 ± 4 |
| CNSB(C)OC(CN)OCBr | 216 ± 4 | -40 ± 4 |
| CB(O)SN(C)C(CN)OCBr | 278 ± 4 | -51 ± 4 |

**CN1SCC2(F)CN12**

| product | barrier (kJ/mol) | reaction energy (kJ/mol) |
|---|---|---|
| C/N=S1\CC2(F)CN12 | 188 ± 9 | 89 ± 2 |
| C=[N+]1[N-]C(C)(F)CS1 | 195 ± 2 | -50 ± 2 |
| CNN1CC1(F)C=S | 276 ± 2 | 36 ± 2 |
| C=NSCC1(F)CN1 | 276 ± 3 | -47 ± 2 |
| CN1SC=C2CN21.F | 330 ± 2 | 176 ± 2 |